Calculated relative energies of isomers, kJ/mol (gas phase, no zero-point energy; best shapes found; from a machine-learned potential, ±2 kJ/mol)

| isomer | energy |
|---|---|
| CCCC(=N)CC | 0 |
| CCC[C@H]1N[C@@H]1C | 72 |
| C[CH-]/[NH+]=C/CCC | 168 |